Isomers, calculated energies in kJ/mol (gas phase, electronic energies; best shapes found)

CC1CNC(F)=C(Br)S1 < FC1=C(Br)SCCCN1 < C=CCSC(Br)C(=N)F < C=CCS/C(Br)=C(\N)F < C=N/C(F)=C(/Br)SCC < FC1=[NH+][CH-]CCSC1Br < FC1=C(Br)[SH+]CCC[N-]1
0, 12 ± 3, 35 ± 3, 46 ± 3, 72 ± 3, 140 ± 3, 189 ± 3

C/C=C/C=C/OCC < CCO[C@H]1C=C[C@@H]1C < CCO[C@H]1C[C@@H]2C[C@@H]21 < C=CC(C)[CH-]/[O+]=C\C
0, 62 ± 1, 84 ± 1, 226 ± 2

C=NC(=C)CCC=C=O < C=C=CCCC(=O)N=C < C=NC12CCC=C(C1)O2
0, 12 ± 3, 231 ± 3

C=C(C#CC=O)NCC < CCNC1=COCC#C1 < CCNC1=C=C=COC1
0, 187 ± 3, 214 ± 3

CC(C)/C=C1C([SiH3])=C\1C(C)O < CC(C)/C=C1C([SiH3])=C/1C(C)O < CC(C)C1=C([SiH3])C(C(C)O)=C1 < CC(C)[C@H]1C2=C([C@H](C)O)[C@@]21[SiH3]
0, 5 ± 3, 25 ± 3, 102 ± 3

CC1=NCC(C)(N)C1 < C/N=C(/C)CC(C)=N < C=NC(C)CC(C)=N < C=NC(C)CC(=C)N < C[C@]12CN[C@](C)(C1)N2 < C=C(C)N1CC1(C)N
0, 66 ± 2, 76 ± 2, 94 ± 2, 97 ± 2, 136 ± 2